Computed reactions, easiest found (electronic energies, gas phase; products apart; closed-shell steps only; from a machine-learned potential)

{
  "reactant": "CCP(C)N(C)CN",
  "reactions_kcal_mol": [
    {
      "product": "C=N.CCP(C)NC",
      "barrier": 58.9,
      "reaction_energy": 19.5,
      "error": 0.6
    }
  ]
}
{
  "reactant": "N=C1C(=O)C2(Cl)CN12",
  "reactions_kcal_mol": [
    {
      "product": "N=C=NCC(Cl)=C=O",
      "barrier": 22.0,
      "reaction_energy": -14.8,
      "error": 2.1
    },
    {
      "product": "C=C(Cl)N=C=N.[C-]#[O+]",
      "barrier": 44.1,
      "reaction_energy": -24.6,
      "error": 2.1,
      "type": "loss of carbon monoxide"
    },
    {
      "product": "C=[N+]1C(=N)C([O-])=C1Cl",
      "barrier": 53.7,
      "reaction_energy": -3.3,
      "error": 2.1,
      "type": "ring opening"
    },
    {
      "product": "N=CC(=O)C1(Cl)C=N1",
      "barrier": 61.9,
      "reaction_energy": 2.6,
      "error": 0.6
    },
    {
      "product": "N#CC(=O)C1(Cl)CN1",
      "barrier": 67.4,
      "reaction_energy": -16.3,
      "error": 0.6
    }
  ]
}